Computed reactions and their energies (gas phase, electronic energies; relative to separate molecules; products apart, ions in contact; closed-shell steps only; machine-learned potential)

CC([CH2:3]C(=O)[C:1](CN)=[O:2])=[O:4] → CC1=[CH:3]C(=O)[C:1](CN)([OH:2])[O:4]1 (rearrangement): broken C3–H5; formed C1–O4, O2–H5; reaction energy -26 ± 3 kJ/mol

CC([CH2:1]C(=O)C(=O)CN)=[O:2] → C/C(=[CH:1]\C(=O)C(=O)CN)[OH:2] ([1,3] hydrogen shift): broken C1–H3; formed O2–H3; reaction energy 21 ± 3 kJ/mol

CC(=O)[CH2:2]C(C(=O)CN)=[O:1] → CC(=O)/[CH:2]=C(\C(=O)CN)[OH:1] ([1,3] hydrogen shift): broken C2–H3; formed O1–H3; reaction energy 24 ± 3 kJ/mol

NCC(=O)C(=O)CC([CH3:1])=[O:2] → NCC(=O)C(=O)CC(=[CH2:1])[OH:2] ([1,3] hydrogen shift): broken C1–H3; formed O2–H3; reaction energy 51 ± 3 kJ/mol

CC(=O)CC(=O)C([CH2:1]N)=[O:2] → CC(=O)CC(=O)/C(=[CH:1]\N)[OH:2] ([1,3] hydrogen shift): broken C1–H3; formed O2–H3; reaction energy -17 ± 3 kJ/mol

CC(=O)C[C:3](=O)[C:2](=O)[CH2:1][NH2:4] → CC(=O)C[CH:3]=O.[CH2:1]=[NH:4].[O+]#[C-:2] (fragmentation): broken C1–C2, C2–C3, N4–H5; formed C3–H5; reaction energy 131 ± 3 kJ/mol

NC[C:1](C(=O)CC([CH3:3])=[CH2:4])=[O:2] → NC[C:1]1([OH:2])C(=O)CC(=[CH2:3])[CH2:4]1 (rearrangement): broken C3–H5; formed C1–C4, O2–H5; reaction energy -34 ± 3 kJ/mol

C=C(C)CC(=[O:1])[C:2](=O)[CH2:3][NH2:4] → C=C(C)CC([OH:1])=[C:2]=O.[CH2:3]=[NH:4] (fragmentation): broken C2–C3, N4–H5; formed O1–H5; reaction energy 197 ± 3 kJ/mol

C=C(C)[CH2:1][C:2](=O)[C:3](=O)CN → C=C(C)[CH:1]([CH:2]=O)[C:3](=O)CN (rearrangement): broken C1–H4, C2–C3; formed C1–C3, C2–H4; reaction energy 13 ± 3 kJ/mol

C=C(C)CC(=O)C(=[O:1])[CH2:2]N → C=C(C)CC(=O)/C([OH:1])=[CH:2]\N ([1,3] hydrogen shift): broken C2–H3; formed O1–H3; reaction energy -7 ± 3 kJ/mol

C=C=C(C)/C(=C/[CH3:1])C(C)=[O:2] → C=C=C(C)/C(C=[CH2:1])=C(\C)[OH:2] ([1,5] hydrogen shift): broken C1–H3; formed O2–H3; reaction energy 38 ± 2 kJ/mol

C/C=C(\C(=O)[CH3:3])C(C)=[C:2]=[CH2:1] → C/C=C1\C(=O)[CH2:3][CH2:1][CH:2]=C1C (rearrangement): broken C3–H4; formed C1–C3, C2–H4; reaction energy -148 ± 2 kJ/mol

CO[C:1](CN)([OH:2])[C:3](=O)[Cl:4] → CO[C:1](CN)=[O:2].[ClH:4].[O+]#[C-:3] (fragmentation): broken C1–C3, O2–H5, C3–Cl4; formed Cl4–H5; reaction energy 4 ± 3 kJ/mol

CO[C:1](O)(C(Cl)=[O:4])[CH2:2][NH2:3] → CO/[C:1](O)=C(\Cl)[OH:4].[CH2:2]=[NH:3] (fragmentation): broken C1–C2, N3–H5; formed O4–H5; reaction energy 204 ± 3 kJ/mol

C[O:1][C:2](CN)(C(=O)Cl)[OH:3] → C[OH:1].NC[C:2](C(=O)Cl)=[O:3] (loss of methanol): broken O1–C2, O3–H4; formed O1–H4; reaction energy 72 ± 3 kJ/mol

NC[C:3](O)(C(Cl)=[O:4])[O:2][CH3:1] → NC/[C:3](O)=C(/Cl)[OH:4].[CH2:1]=[O:2] (loss of formaldehyde): broken C1–H5, O2–C3; formed O4–H5; reaction energy 143 ± 3 kJ/mol

NC[C:3](O)(C(Cl)=[O:4])[O:2][CH3:1] → NC/[C:3](O)=C(\Cl)[OH:4].[CH2:1]=[O:2] (loss of formaldehyde): broken C1–H5, O2–C3; formed O4–H5; reaction energy 133 ± 3 kJ/mol

CC(N)(N[SH:1])[C:2](N)=[S:3] → C[C@]1(N)N[S:1][C@:2]1(N)[SH:3] (rearrangement): broken S1–H4; formed S1–C2, S3–H4; reaction energy 79 ± 2 kJ/mol

CC(N)(NS)C([NH2:1])=[S:2] → CC(N)(NS)C(=[NH:1])[SH:2] ([1,3] hydrogen shift): broken N1–H3; formed S2–H3; reaction energy 65 ± 2 kJ/mol

C[C:1](C(N)=S)([NH2:2])[NH:3]S → C/[C:1](C(N)=S)=[N:3]/S.[NH3:2] (loss of ammonia): broken C1–N2, N3–H4; formed N2–H4; reaction energy 67 ± 2 kJ/mol

C[C:1](C(N)=S)([NH2:2])[NH:3]S → C[C:1](C(N)=S)=[NH:2].S[NH2:3] (fragmentation): broken C1–N3, N2–H4; formed N3–H4; reaction energy 70 ± 2 kJ/mol

CC(NS)([NH2:1])[C:2](N)=[S:3] → C[C@@]1(NS)[NH:1][C@@:2]1(N)[SH:3] (rearrangement): broken N1–H4; formed N1–C2, S3–H4; reaction energy 135 ± 2 kJ/mol

CC(N)(N[SH:1])[C:2](N)=[S:3] → C[C@]1(N)N[S:1][S:3][C@@H:2]1N (rearrangement): broken S1–H4; formed S1–S3, C2–H4; reaction energy 5 ± 2 kJ/mol

COC(=N)[CH:2]=[O:3].NC(P)NC[OH:1] → COC(=N)[C@H:2]([O:1]CN[C@H](N)P)[OH:3] (addition): broken O1–H4; formed O1–C2, H4–O3; reaction energy -48 ± 4 kJ/mol

COC(=N)[CH:2]=[O:3].NC(NCO)[PH2:1] → COC(=N)[CH2:2][O:3][PH:1]C(N)NCO (addition): broken P1–H4; formed P1–O3, H4–C2; reaction energy -105 ± 4 kJ/mol

CC[C@H:1](CNC)[C@H:2](C)[SH:3] → CC/[C:1](CNC)=[CH:2]\C.[SH2:3] (loss of hydrogen sulfide): broken C1–H4, C2–S3; formed S3–H4; reaction energy 77 ± 3 kJ/mol

CC[C@H:1](CNC)[C@H:2](C)[SH:3] → CC[CH2:1]CNC.C[CH:2]=[S:3] (fragmentation): broken C1–C2, S3–H4; formed C1–H4; reaction energy 92 ± 3 kJ/mol

CC[C@H:1]([C@@H](C)S)[CH2:2][NH:3]C → CC[CH2:1]C(C)S.C[N:3]=[CH2:2] (fragmentation): broken C1–C2, N3–H4; formed C1–H4; reaction energy 75 ± 3 kJ/mol

CC1=[C:3](Cl)[C@@](C)([CH:2]=[CH2:1])[C@H](Br)[CH2:4]1 → CC1=[CH:4][C@@H](Br)[C@]2(C)[C@H:2]([CH3:1])[C@:3]12Cl (rearrangement): broken C4–H5; formed C1–H5, C2–C3; reaction energy 16 ± 3 kJ/mol

C[C@]1([CH:2]=[CH2:1])[C@H](Br)CC([CH3:4])=[C:3]1Cl → C[C@]12[C@H](Br)CC(=[CH2:4])[C@@:3]1(Cl)[C@H:2]2[CH3:1] (rearrangement): broken C4–H5; formed C1–H5, C2–C3; reaction energy 39 ± 3 kJ/mol

N[N:1]1[C@H:2]2NNC[C@@:3]12[Br:4] → N/[N:1]=[C:3]1/CNN[CH:2]1[Br:4] (rearrangement): broken N1–C2, C3–Br4; formed C2–Br4; reaction energy -122 ± 2 kJ/mol

N[N:1]1[C@H]2NN[CH2:2][C@:3]21Br → N[NH:1]C1NN[CH:2]=[C:3]1Br (rearrangement): broken N1–C3, C2–H4; formed N1–H4; reaction energy -67 ± 2 kJ/mol

CP(C)CC(=O)C(=[O:1])[CH2:2]c1ccc(Cl)cc1 → CP(C)CC(=O)/C([OH:1])=[CH:2]/c1ccc(Cl)cc1 ([1,3] hydrogen shift): broken C2–H3; formed O1–H3; reaction energy -5 ± 5 kJ/mol

C[C:2](C)([NH:1]C=[NH2+])[CH3:3] → C[CH:2](C)[CH2:3][NH:1]C=[NH2+] (rearrangement): broken N1–C2, C3–H4; formed N1–C3, C2–H4; reaction energy 13 ± 2 kJ/mol

C[C:3](C)(NC=[NH2+:1])[CH3:2] → C[C:3](C)=[NH+]C=[NH:1].[CH4:2] (loss of methane): broken N1–H4, C2–C3; formed H4–C2; reaction energy 135 ± 2 kJ/mol

C[C:2](C)([NH:1]C=[NH2+])[CH3:3] → C[C:2](C)=[N:1]C=[NH2+].[CH4:3] (loss of methane): broken N1–H4, C2–C3; formed H4–C3; reaction energy 102 ± 2 kJ/mol

C[C:2](C)(N[CH:1]=[NH2+])[CH3:3] → C[C:2](C)=[NH+][CH:1](N)[CH3:3] ([1,3] shift of a group): broken C2–C3; formed C1–C3; reaction energy 35 ± 2 kJ/mol

C[C:2](C)(NC=[NH2+:1])[CH3:3] → C[C-:2](C)/[NH+]=C\[NH2+:1][CH3:3] ([1,4] shift of a group): broken C2–C3; formed N1–C3; reaction energy 250 ± 2 kJ/mol

C[C:3](C)([O:2][N+:1](=O)/C=C\Cl)[CH3:4] → C[C:3](C)=[O+:2][CH3:4].O=[N:1]/C=C\Cl (fragmentation): broken N1–O2, C3–C4; formed O2–C4; reaction energy -22 ± 3 kJ/mol

CC(C)(C)[O:3][N+:2](=O)/[CH:1]=C\Cl → CC(C)(C)[O:3]/[CH:1]=C\Cl.[O+]#[N:2] (fragmentation): broken C1–N2, N2–O3; formed C1–O3; reaction energy -9 ± 3 kJ/mol

CC(C)(O[N+](/C=[CH:1]\Cl)=[O:2])[CH3:3] → CC1(C)O/[N+](=C/[CH2:1]Cl)[O:2][CH2:3]1 (rearrangement): broken C3–H4; formed C1–H4, O2–C3; reaction energy -66 ± 3 kJ/mol